Easiest reactions found, calculated (gas phase, electronic energies; products apart; closed-shell steps only; from a machine-learned potential, ±0.03 eV)

Reactant: CC(=O)Nc1ccc(Cl)cc1
Product: C.O=C=Nc1ccc(Cl)cc1
Reaction energy: 0.71 eV
Barrier: 3.64 eV

Reactant: CC(=O)Nc1ccc(Cl)cc1
Product: C=C([O-])/[NH+]=C1\C=CC(Cl)=CC1
Reaction energy: 2.82 eV
Barrier: 3.90 eV